Isomers by computed energy, kJ/mol (gas phase, no zero-point energy; best shapes found; ±2 kJ/mol)

| isomer | energy |
|---|---|
| [OH+]=C/C=C/C(F)F | 0 |
| O/C=C\C[C+](F)F | 73 |
| OC(F)/C=C/[CH+]F | 80 |
| [OH+]=C[C@@H]1[C@@H](F)[C@H]1F | 88 |
| FC(F)C1C=C[OH+]1 | 136 |